Easiest reactions found, calculated (gas phase, no zero-point energy; reactants and products apart; closed-shell steps only; machine-learned potential, ±3 kJ/mol)

Reactions of CC/C=N/C=O.CC1CCS1
* CC[C@H](/N=C\O)[C@H]1C[C@@H](C)S1, reaction energy -79 kJ/mol   barrier 169 kJ/mol  (addition)
* CC[C@H](/N=C\O)[C@H]1CS[C@H]1C, reaction energy -69 kJ/mol   barrier 183 kJ/mol  (addition)
* CC[C@H](C[C@@H]1CCS1)/N=C\O, reaction energy -72 kJ/mol   barrier 187 kJ/mol  (addition)
* CC[C@H](/N=C\O)[C@]1(C)CCS1, reaction energy -75 kJ/mol   barrier 205 kJ/mol  (addition)

Reactions of CC/C(=C/NC)C(C)=S
* CCC(/C=N/C)=C(\C)S, reaction energy 31 kJ/mol   barrier 46 kJ/mol  ([1,5] hydrogen shift)
* CC/C(C=N)=C(\C)SC, reaction energy 22 kJ/mol   barrier 297 kJ/mol  ([1,5] shift of a group)
* C.CCC(=C=S)/C=N/C, reaction energy 117 kJ/mol   barrier 314 kJ/mol  (loss of methane)

Reactions of C[C@H](CO)CO[C@@H](C)ON
* C=O.CCCOC(C)ON, reaction energy 81 kJ/mol   barrier 390 kJ/mol  (loss of formaldehyde)

Reactions of C=CC(N)CCCC
* C/C=C/N.C=CCC, reaction energy 83 kJ/mol   barrier 245 kJ/mol
* CCCC/C=C/CN, reaction energy 2 kJ/mol   barrier 299 kJ/mol  ([1,3] shift of a group)